Calculated relative energies of isomers, kJ/mol (gas phase, no zero-point energy; best shapes found; from a machine-learned potential, ±1.5 kJ/mol)

| isomer | energy |
|---|---|
| CN1CSCC(=O)C1 | 0 |
| CN1CSC(C=O)C1 | 18 |
| CN1C=C(CO)SC1 | 49 |
| CN1CSC2(CO2)C1 | 101 |
| C=[N+](C[S-])CC(C)=O | 134 |
| CN1CSC2([CH-][OH+]2)C1 | 367 |

---

| isomer | energy |
|---|---|
| C/[NH+]=C\CO | 0 |
| COCC=[NH2+] | 15 |
| C=[NH+]COC | 58 |
| C[NH2+]C1CO1 | 83 |
| C/[O+]=C/CN | 105 |
| C[OH+]CC=N | 151 |
| C=[O+]CCN | 152 |
| C[OH+]C[C]N | 242 |